Calculated start, saddle point and product (gas phase, electronic energies; ±1.8 kJ/mol)

COP(C)C=O → COP1OC1C

Reactant (Å):
C -0.791 -0.185 -2.095
O -0.008 -0.475 -0.940
P -0.507 0.161 0.488
C 0.907 1.201 0.983
C -0.074 -1.300 1.534
O 0.202 -1.217 2.707
H -0.563 0.811 -2.474
H -1.857 -0.249 -1.873
H -0.532 -0.923 -2.848
H 0.867 1.300 2.069
H 1.851 0.739 0.700
H 0.825 2.187 0.532
H -0.135 -2.280 1.021

Transition state (Å), 250 kJ/mol above it:
C -0.924 0.307 -2.063
O -0.500 -0.641 -1.071
P -1.060 -0.521 0.435
C 1.028 0.397 0.965
C 0.286 -0.942 1.619
O -0.184 -0.680 2.775
H -0.159 1.072 -2.168
H -1.869 0.768 -1.775
H -1.039 -0.230 -2.998
H 1.700 0.604 1.792
H 1.545 0.141 0.046
H 0.411 1.291 0.829
H 0.946 -1.797 1.418

Product (Å), at -21 kJ/mol:
C -1.775 0.835 -1.486
O -0.639 0.317 -0.786
P -0.916 -0.858 0.302
C 1.886 -0.207 0.668
C 0.686 -1.009 1.072
O -0.374 -0.259 1.745
H -1.539 1.855 -1.769
H -2.664 0.835 -0.856
H -1.967 0.244 -2.380
H 2.431 0.121 1.553
H 2.552 -0.829 0.068
H 1.599 0.663 0.086
H 0.902 -1.939 1.586

Changing bonds at start, saddle and product (Å; atoms numbered as listed): P3-C4 1.82, 2.34, 2.90; P3-O6 2.71, 2.50, 1.66; C4-C5 2.74, 1.66, 1.50